Computed reactions and their energies (electronic energies, gas phase; reactants and products apart; ±0.6 kcal/mol)

**C=CC(=C)C.O=S(=O)(Cl)CO**
* CC(C)=CCOCS(=O)(=O)Cl, ΔE -13 kcal/mol  (addition)
* C/C=C(/C)COCS(=O)(=O)Cl, ΔE -14 kcal/mol  (addition)
* C=CC(C)(C)OS(=O)(Cl)=CO, ΔE 35 kcal/mol  (addition)
* C=C(C)CCOCS(=O)(=O)Cl, ΔE -10 kcal/mol  (addition)
* C=CC(C)COCS(=O)(=O)Cl, ΔE -10 kcal/mol  (addition)

---

**CN(C[SiH3])C(=O)COc1ccccc1**
* CN1C[SiH2]OC1COc1ccccc1, ΔE -19 kcal/mol
* C/N=C(\O)COc1ccccc1.C=[SiH2], ΔE 48 kcal/mol

---

**CC(C)(N)CC(O)P**
* CC(C)(N)CC=P.O, ΔE 9 kcal/mol  (loss of water)
* CC(C)(N)CC=O.P, ΔE 11 kcal/mol
* C=C(C)CC(O)P.N, ΔE 16 kcal/mol  (loss of ammonia)
* CC(C)(N)/C=C/P.O, ΔE 10 kcal/mol  (loss of water)
* C.CC(=N)CC(O)P, ΔE 13 kcal/mol  (loss of methane)
* CC(C)(N)/C=C/O.P, ΔE 20 kcal/mol
* CC(C)(C)N.O=CP, ΔE 14 kcal/mol
* CC(C)=N.CC(O)P, ΔE 15 kcal/mol